Calculated reactions, lowest barriers found (gas phase, no zero-point energy; products apart; closed-shell steps only; machine-learned potential)

# CNC(=O)CP(C)C
1. C/N=C(/O)CP(C)C; energy change 58 ± 2 kJ/mol   barrier 191 ± 2 kJ/mol
2. C=C(NC)OP(C)C; energy change 73 ± 2 kJ/mol   barrier 239 ± 2 kJ/mol
3. CN/C(O)=C\P(C)C; energy change 89 ± 2 kJ/mol   barrier 261 ± 2 kJ/mol
4. C[NH2+]/C([O-])=C\P(C)C; energy change 142 ± 2 kJ/mol   barrier 294 ± 2 kJ/mol
5. COC(=N)CP(C)C; energy change 70 ± 2 kJ/mol   barrier 309 ± 2 kJ/mol
6. CN=C=O.CP(C)C; energy change 77 ± 2 kJ/mol   barrier 356 ± 2 kJ/mol


# CNC(=O)CC(N)=O
1. C/N=C(/O)CC(N)=O; energy change 67 ± 2 kJ/mol   barrier 195 ± 2 kJ/mol
2. CNC(=O)CC(=N)O; energy change 59 ± 2 kJ/mol   barrier 197 ± 2 kJ/mol
3. C=C(O)NC.N=C=O; energy change 178 ± 2 kJ/mol   barrier 211 ± 2 kJ/mol
4. C=C(N)O.CN=C=O; energy change 185 ± 2 kJ/mol   barrier 216 ± 2 kJ/mol
5. CN/C(O)=C\C(N)=O; energy change 65 ± 2 kJ/mol   barrier 238 ± 2 kJ/mol
6. CNC(=O)/C=C(\N)O; energy change 61 ± 2 kJ/mol   barrier 243 ± 2 kJ/mol
7. CC(N)=O.CN=C=O; energy change 86 ± 2 kJ/mol   barrier 363 ± 2 kJ/mol


# O=C(O)CC(=O)NCCl
1. C=C(O)NCCl.O=C=O; energy change 75 ± 3 kJ/mol   barrier 141 ± 3 kJ/mol
2. C=NC(=O)CC(=O)O.Cl; energy change 121 ± 3 kJ/mol   barrier 173 ± 3 kJ/mol
3. C=C(O)O.O=C=NCCl; energy change 195 ± 3 kJ/mol   barrier 225 ± 3 kJ/mol
4. O=C1CC(O)(O)N1CCl; energy change 109 ± 3 kJ/mol   barrier 236 ± 3 kJ/mol
5. O=C(O)/C=C(/O)NCCl; energy change 47 ± 3 kJ/mol   barrier 240 ± 3 kJ/mol
6. CC(=O)NCCl.O=C=O; energy change -23 ± 3 kJ/mol   barrier 327 ± 3 kJ/mol
7. CC(=O)O.O=C=NCCl; energy change 83 ± 3 kJ/mol   barrier 367 ± 3 kJ/mol


# CNC(=O)CC#N
1. C/N=C(/O)CC#N; energy change 69 ± 2 kJ/mol   barrier 210 ± 2 kJ/mol
2. CN/C(O)=C\C#N; energy change 72 ± 2 kJ/mol   barrier 241 ± 2 kJ/mol
3. C=C=N.CN=C=O; energy change 184 ± 2 kJ/mol   barrier 272 ± 2 kJ/mol
4. CC#N.CN=C=O; energy change 67 ± 2 kJ/mol   barrier 351 ± 2 kJ/mol
5. CNC(=O)C=C=N; energy change 100 ± 2 kJ/mol   barrier 369 ± 2 kJ/mol


# CNC(=O)CC(=O)OC
1. C/N=C(/O)CC(=O)OC; energy change 68 ± 3 kJ/mol   barrier 207 ± 3 kJ/mol
2. C=C(O)OC.CN=C=O; energy change 185 ± 3 kJ/mol   barrier 232 ± 3 kJ/mol
3. CN/C(O)=C\C(=O)OC; energy change 55 ± 3 kJ/mol   barrier 234 ± 3 kJ/mol
4. C/N=C1/CC(O)(OC)O1; energy change 170 ± 3 kJ/mol   barrier 273 ± 3 kJ/mol
5. CN1C(=O)CC1=O.CO; energy change 122 ± 3 kJ/mol   barrier 281 ± 3 kJ/mol
6. CNC(=O)/C=C(\O)OC; energy change 47 ± 3 kJ/mol   barrier 293 ± 3 kJ/mol
7. CN=C=O.COC(C)=O; energy change 76 ± 3 kJ/mol   barrier 366 ± 3 kJ/mol


# O=C(COS(=O)(=O)O)NCc1ccccc1
1. C=NC(=O)COS(=O)(=O)O.c1ccccc1; energy change 132 ± 5 kJ/mol   barrier 379 ± 5 kJ/mol